Computed reactions and their energies (gas phase, no zero-point energy; reactants and products apart; from a machine-learned potential, ±0.6 kcal/mol)

Start: C=C(C[SiH3])C(C)C=O
→ C=C1C[SiH2]OCC1C: energy change -39.3 kcal/mol
→ CC1=C(C[SiH3])COC1: energy change -0.6 kcal/mol
→ C=C(C[SiH3])/C(C)=C\O: energy change 5.0 kcal/mol  ([1,3] hydrogen shift)
→ C#CC[SiH3].C/C=C\O: energy change 44.2 kcal/mol
→ C=CC(=C)C[SiH3].C=O: energy change 28.9 kcal/mol  (loss of formaldehyde)

---

Start: C/N=C/C(C)(C)C.[CH2-][S+](C)C
→ [CH2-][S+](C)CC(NC)C(C)(C)C: energy change -13.8 kcal/mol  (addition)
→ CC(C)C.[CH2-][S+](C)C/C=N/C: energy change 0.6 kcal/mol

---

Start: OCCCCS.S=NC1(Cl)CS1
→ OCCCCSSNC1(Cl)CS1: energy change -45.9 kcal/mol  (addition)